Isomers, calculated energies in eV (electronic energies, gas phase; best shapes found; ±0.02 eV)

| isomer | energy |
|---|---|
| CCC1OC=NCS1 | 0.00 |
| C=NCSC(=O)CC | 0.11 |
| CCC1(S)C=NCO1 | 0.15 |
| C/C=C1/OCNCS1 | 0.44 |
| C=NCOC(=S)CC | 0.59 |

---

| isomer | energy |
|---|---|
| CC1CC/C1=N\C(=O)F | 0.00 |
| CC1CC=C1/N=C(\O)F | 0.77 |
| O/C(F)=N\[C@]12CC[C@H]1C2 | 1.21 |